Calculated relative energies of isomers, kcal/mol (gas phase, no zero-point energy; best shapes found; from a machine-learned potential)

isomer,energy
NCC(=O)C(F)=S,0.0
O=C1CNC1(F)S,8.0 ± 0.5
O[C@]12CN[C@@]1(F)S2,23.3 ± 0.5

isomer,energy
BSCCC(F)F,0.0
BSC(C)C(F)F,0.2 ± 0.5
[BH3-][S+]1CC1C(F)F,35.6 ± 0.5

isomer,energy
CC(C)C1(Cl)C[SiH2]C=C1S,0.0
CC(C)C1(Cl)C[SiH2]CC1=S,1.2 ± 0.7
CC(C)C(C)(Cl)C(=S)C=[SiH2],39.6 ± 0.7

isomer,energy
C=CC1=C(Br)CC1C,0.0
C/C=C1/C(Br)=CC1C,3.6 ± 0.6
CC=C=C(Br)/C=C/C,8.0 ± 0.6
CC#CC(C)/C=C/Br,11.2 ± 0.6
CCC1=C(Br)[C@H]2C[C@@H]12,21.0 ± 0.6
CCC1=C(Br)C=C1C,35.8 ± 0.6

isomer,energy
CN1[C]C(N)SC1,0.0
CN(C#CN)CS,9.9 ± 0.5
CN([C]C=N)CS,15.8 ± 0.5
C[NH+](C#CN)C[S-],39.8 ± 0.5

isomer,energy
NCC1(S)CCNC1=S,0.0
NCC1(S)CCN=C1S,14.4 ± 0.6
CCNC(=S)C(=S)CN,16.4 ± 0.6
NC[C@]12CCN[C@@]1(S)S2,18.8 ± 0.6
NC[C@]12CC[NH2+][C@@]1([S-])S2,32.4 ± 0.6

isomer,energy
N/P=C(\CF)NC(=O)O,0.0
NP/C(CF)=N/C(=O)O,7.4 ± 0.6
NP/C(=C\F)N=C(O)O,19.6 ± 0.6

isomer,energy
C=C(C)C(=N)Br,0.0
C=C(Br)C(C)=N,3.9 ± 0.4
C[C@]12C[C@@]1(Br)N2,52.5 ± 0.4

isomer,energy
C/N=C(\C#N)CCCl,0.0
CN1CCC1(Cl)C#N,12.5 ± 0.6
C=NCCC(Cl)=C=N,32.5 ± 0.6

isomer,energy
COC1=CCC(C)=C1,0.0
C=CC(C#CC)OC,40.6 ± 0.3
C=C=C1[C@H](C)[C@H]1OC,55.4 ± 0.3